Computed activation energies (electronic energies, gas phase; relative to separate molecules)

reactant: C/N=c1/onc(F)s1.CC(N)C#CBr
product: C/N=C1/O[N-][C@@](F)([NH2+][C@H](C)C#CBr)S1
barrier: 25.4 ± 1.0 kcal/mol

reactant: C/N=c1/onc(F)s1.CC(N)C#CBr
product: C/N=C1/ONC(F)(C(Br)=C=C(C)N)S1
barrier: 34.0 ± 1.0 kcal/mol

reactant: C/N=c1/onc(F)s1.CC(N)C#CBr
product: C=N[C@@]1(/C(Br)=C/[C@@H](C)N)ON=C(F)S1
barrier: 35.8 ± 1.0 kcal/mol

reactant: C/N=c1/onc(F)s1.CC(N)C#CBr
product: C=N[C@@]1(/C(=C/Br)[C@H](C)N)ON=C(F)S1
barrier: 37.9 ± 1.0 kcal/mol

reactant: C/N=c1/onc(F)s1.CC(N)C#CBr
product: C/N=C1/ON(C(Br)=C=C(C)N)C(F)S1
barrier: 39.4 ± 1.0 kcal/mol

reactant: CCB(S)C(N)OC
product: C=C.COC(N)BS
barrier: 45.5 ± 0.6 kcal/mol

reactant: CCB(S)C(N)OC
product: C=O.CC[BH-](S)C=[NH2+]
barrier: 50.0 ± 0.6 kcal/mol

reactant: CCB(S)C(N)OC
product: CCB(S)C=N.CO
barrier: 57.1 ± 0.6 kcal/mol

reactant: CCB(S)C(N)OC
product: CCBS.COC=N
barrier: 60.6 ± 0.6 kcal/mol

reactant: CCB(S)C(N)OC
product: CC[BH-](S)/[NH+]=C/OC
barrier: 60.7 ± 0.6 kcal/mol

reactant: COC([O-])(OC)C(C)Br
product: COC(=O)C(C)OC.[Br-]
barrier: 10.2 ± 0.7 kcal/mol

reactant: COC([O-])(OC)C(C)Br
product: C=CC(=O)OC.CO.[Br-]
barrier: 20.9 ± 0.6 kcal/mol

reactant: COC([O-])(OC)C(C)Br
product: CO.[CH2-]OC(=O)C(C)Br
barrier: 27.5 ± 0.6 kcal/mol

reactant: COC([O-])(OC)C(C)Br
product: CC(Br)C(=O)[O-].COC
barrier: 59.8 ± 0.6 kcal/mol

reactant: CSC1(F)C=CNC1=O
product: CS/C(=C/C=N)C(=O)F
barrier: 34.7 ± 0.6 kcal/mol

reactant: CSC1(F)C=CNC1=O
product: C=S.O=C1NCC=C1F
barrier: 48.0 ± 0.6 kcal/mol

reactant: CSC1(F)C=CNC1=O
product: CS.O=C1N=CC=C1F
barrier: 55.4 ± 0.6 kcal/mol

reactant: CSC1(F)C=CNC1=O
product: CSC1(F)C=CN=C1O
barrier: 55.6 ± 0.6 kcal/mol

reactant: CSC1(F)C=CNC1=O
product: CS/C(F)=C\C=N/C=O
barrier: 88.8 ± 2.1 kcal/mol

reactant: CC(=S)CCC(F)=C(C)C
product: C=C(C)SC(C)(C)C(=C)F
barrier: 33.4 ± 0.7 kcal/mol

reactant: CC(=S)CCC(F)=C(C)C
product: CC1CC=C(F)C(C)(C)S1
barrier: 58.9 ± 0.8 kcal/mol

reactant: C=C=NC=O.Cc1ccns1
product: C=C1N=CO[C@@]2(C)SN=C[C@@H]12
barrier: 22.4 ± 0.8 kcal/mol

reactant: C=C=NC=O.Cc1ccns1
product: C=C(/N=C\O)c1cc(C)sn1
barrier: 33.2 ± 0.8 kcal/mol

reactant: C=C=NC=O.Cc1ccns1
product: C=C(Cc1ccns1)/N=C\O
barrier: 42.5 ± 0.8 kcal/mol

reactant: C/C(N)=C(\C)S.F[C@@]1(Br)S[C@@H]1S
product: C/C(S)=C(\C)NC(F)(Br)C(S)S
barrier: 36.0 ± 0.9 kcal/mol

reactant: C/C=C\N=C\N.CC1=C(O)N(C)N1F
product: CC/C=N/C=N.CC1=NN(C)C1=O.F
barrier: 12.2 ± 1.0 kcal/mol

reactant: C/C=C\N=C\N.CC1=C(O)N(C)N1F
product: CC[C@@H](/N=C/N)[C@@]1(C)C(=O)N(C)N1F
barrier: 18.1 ± 1.0 kcal/mol